Ring closure (ring of 6): 6 computed examples (gas phase, no zero-point energy; closed-shell steps only; machine-learned potential)

barrier, reaction energy in kcal/mol
- C#CCCC(=O)[O-] → O=C1CC[C-]=CO1: 26.4 ± 0.3, 24.3 ± 0.3
- C=C=COC(=S)N=O → C=C1C=[O+]C([S-])=NO1: 27.4 ± 2.1, 0.4 ± 2.1
- O=C([O-])Cc1cccs1 → O=C1CC2=C[CH-]C(O1)S2: 71.0 ± 0.6, 62.0 ± 0.6
- C=C/C=C(CC)\N=N/C → CCC1=NN(C)CC=C1: 32.1 ± 0.7, -26.1 ± 0.6
- Nc1c[pH]cc1ON=C=S → [S-]C1=NOc2c[pH]cc2[NH2+]1: 17.3 ± 0.7, 14.2 ± 0.8
- C=C(C)/C=C(C=O)/C=C/C → C/C=C/C1=COCC(C)=C1: 20.6 ± 0.4, -6.6 ± 0.4